Isomers by computed energy, kcal/mol (gas phase, no zero-point energy; best shapes found; from a machine-learned potential)

C/C=N/C(Br)=C(/F)CC  0.0
C/C=C(F)/C(Br)=N\CC  6.8 ± 0.6
C/C=N/[C@]1(Br)[C@@H](C)[C@H]1F  13.9 ± 0.6

COC(N)SC(=O)SC  0.0
COC(N)OC(=S)SC  3.0 ± 0.6
CO[C@H]1N[C@](S)(SC)O1  27.0 ± 0.6

CN1[C@H](C=C=O)[C@@]1(C)N=N  0.0
CNC(C)(C=C=C=O)N=N  6.3 ± 0.7
CN1C(O)=C=CC1(C)N=N  8.7 ± 0.7

C=C(Cl)C/C(Cl)=C/C  0.0
C=C[C@]1(Cl)C[C@]1(C)Cl  10.8 ± 0.6
C=C[C@]1(Cl)C[C@@]1(C)Cl  12.6 ± 0.6
C[C@H]1C[C@]2(Cl)C[C@]12Cl  13.7 ± 0.6

CC1CONC(=O)O1  0.0
C/C=C/ONC(=O)O  4.8 ± 0.6
CC1CON=C(O)O1  7.5 ± 0.6
C=CCONC(=O)O  7.5 ± 0.6
CC(O)CON=C=O  20.7 ± 0.6

C=C=CC(=O)C=C  0.0
C=C/C=C1\C=CO1  16.3 ± 0.3
C#C/C=C1\CCO1  20.5 ± 0.3
C=C=CC1=CCO1  27.6 ± 0.3
C#CC=C=CCO  31.1 ± 0.3
C=C1C=C2OCC12  52.6 ± 0.3